Lowest calculated barriers found (electronic energies, gas phase; products apart, ions in contact)

product, barrier, reaction energy (kcal/mol)

# CN[C@H]1O[C@](C)(O)OC1=N
CNC(O)C(=N)OC(C)=O	45.5 ± 0.7	3.6 ± 0.7
# C[C@H]1C=C[C@](N)(F)O1
CC1C=CC(=N)O1.F	28.6 ± 0.6	6.2 ± 0.6
Cc1ccc(N)o1.F	36.4 ± 0.6	4.3 ± 0.6
CC(O)/C=C\C(=N)F	56.2 ± 0.6	9.3 ± 0.6
CC(=O)C/C=C(/N)F	65.9 ± 0.6	5.6 ± 0.6
# CC(C)C(C)SSN
CC(C)C(C)[S-].[NH2+]=S	54.2 ± 2.1	52.4 ± 2.1